Computed reactant, transition state and product (gas phase, no zero-point energy; ±2 kJ/mol)

C=CCCCC(F)F → C=CC.C=CC(F)F (loss of propene)

Reactant (Å):
C -0.0 -1.3 -0.2
C -0.6 -0.5 0.9
C 1.4 -1.8 0.1
F 1.4 -2.5 1.2
F 2.2 -0.7 0.2
C -0.3 1.0 0.8
C -0.9 1.7 -0.4
C -0.2 2.2 -1.4
H -0.6 -2.2 -0.4
H -0.0 -0.8 -1.2
H -1.7 -0.6 0.8
H -0.3 -0.8 1.9
H 1.8 -2.4 -0.7
H -0.7 1.5 1.7
H 0.8 1.2 0.8
H -2.0 1.6 -0.5
H -0.7 2.6 -2.3
H 0.9 2.2 -1.4

Transition state (Å), 243 kJ/mol above it:
C -0.1 -1.2 -0.1
C -0.6 -0.6 1.0
C 1.4 -1.6 -0.2
F 1.6 -2.7 0.6
F 2.2 -0.6 0.3
C -0.5 1.4 1.0
C -0.9 1.7 -0.3
C -0.1 1.2 -1.4
H -0.7 -1.8 -0.7
H -0.1 0.0 -1.1
H -1.6 -0.7 1.2
H 0.1 -0.6 1.9
H 1.7 -1.8 -1.2
H -1.1 1.7 1.8
H 0.6 1.5 1.2
H -1.9 1.8 -0.5
H -0.4 1.4 -2.4
H 1.0 1.4 -1.3

Product (Å), at +97 kJ/mol:
C -0.3 -2.2 0.3
C -1.0 -1.4 1.0
C 1.2 -1.9 -0.1
F 1.9 -3.0 0.2
F 1.7 -0.9 0.7
C -0.0 2.4 0.9
C -0.6 2.1 -0.3
C 0.1 1.4 -1.4
H -0.6 -3.1 -0.2
H -0.5 0.5 -1.7
H -2.0 -1.7 1.3
H -0.6 -0.5 1.5
H 1.3 -1.6 -1.1
H -0.6 2.9 1.6
H 0.9 2.0 1.1
H -1.6 2.5 -0.6
H 0.2 1.9 -2.3
H 1.1 1.0 -1.1

Bond lengths, start to saddle to product (Å; atoms in order): C1–H10 1.09, 1.57, 3.31; C2–C6 1.53, 1.98, 3.89; C8–H10 2.99, 1.25, 1.09


N[C@@H]1NOC[C@H]1O → N.OC1C=NOC1 (loss of ammonia)

Reactant (Å):
N -1.0 0.5 -1.4
C 0.1 0.6 -0.6
N 1.0 -0.5 -0.9
O 0.3 -1.6 -0.3
C -0.1 -1.1 1.0
C -0.1 0.4 0.9
O 1.0 1.0 1.6
H -1.7 1.3 -1.3
H -1.5 -0.3 -1.2
H 0.7 1.6 -0.8
H 1.0 -0.7 -1.8
H -1.1 -1.5 1.2
H 0.6 -1.4 1.8
H -1.0 0.9 1.2
H 1.8 0.6 1.3

Transition state (Å), 231 kJ/mol above it:
N -0.8 0.5 -1.5
C 0.3 0.6 -0.5
N 1.1 -0.5 -0.9
O 0.2 -1.6 -0.3
C 0.1 -1.2 1.0
C -0.1 0.3 0.9
O 0.7 1.1 1.9
H -1.1 1.3 -2.0
H -1.7 -0.0 -1.2
H 0.8 1.5 -0.7
H -0.0 -0.3 -2.0
H -0.7 -1.7 1.5
H 1.0 -1.4 1.6
H -1.2 0.6 1.1
H 1.6 0.8 1.8

Product (Å), at -5 kJ/mol:
N -1.8 -0.9 -1.7
C 1.0 1.1 -0.3
N 1.2 -0.1 -0.8
O 0.8 -1.1 0.0
C 0.0 -0.5 1.1
C 0.4 0.9 1.1
O 1.4 1.2 2.1
H -1.7 -0.3 -2.5
H -2.5 -1.6 -2.0
H 1.3 2.0 -0.8
H -0.9 -1.4 -1.6
H -1.0 -0.6 0.8
H 0.2 -1.1 2.0
H -0.4 1.6 1.3
H 2.2 0.7 1.9

Bond lengths, start to saddle to product (Å; atoms in order): N1–C2 1.45, 1.56, 3.71; N3–H11 1.02, 1.52, 2.65; N1–H11 2.47, 1.19, 1.01


CC/C=N/C#CC(=N)O → CC/C=N/C#CC(N)=O ([1,3] hydrogen shift)

Reactant (Å):
C 3.1 -0.4 1.4
C 1.7 -0.5 2.0
C 0.7 -0.5 0.9
N -0.2 0.5 0.8
C -1.0 0.5 -0.2
C -1.9 0.6 -1.1
C -2.8 0.7 -2.1
N -2.7 0.2 -3.3
O -3.9 1.4 -1.8
H 3.8 -0.5 2.2
H 3.4 -1.1 0.7
H 3.3 0.6 1.0
H 1.5 0.2 2.7
H 1.6 -1.5 2.4
H 0.7 -1.2 0.1
H -1.9 -0.3 -3.4
H -4.5 1.4 -2.6

Transition state (Å), 147 kJ/mol above it:
C 3.1 -0.4 1.5
C 1.7 -0.5 2.0
C 0.7 -0.5 0.9
N -0.1 0.5 0.9
C -1.0 0.5 -0.2
C -1.9 0.6 -1.0
C -2.9 0.8 -2.0
N -2.9 0.3 -3.2
O -4.0 1.5 -1.8
H 3.9 -0.4 2.3
H 3.4 -1.1 0.7
H 3.3 0.6 1.0
H 1.5 0.2 2.7
H 1.6 -1.5 2.5
H 0.8 -1.2 0.1
H -2.2 -0.3 -3.6
H -4.1 1.0 -3.0

Product (Å), at -49 kJ/mol:
C 2.9 -1.2 1.4
C 1.7 -0.6 2.0
C 0.6 -0.5 1.0
N 0.0 0.7 0.7
C -0.9 0.7 -0.2
C -1.8 0.8 -1.0
C -2.9 1.0 -1.9
N -2.6 1.4 -3.2
O -4.1 0.7 -1.6
H 3.7 -1.3 2.1
H 2.7 -2.2 1.0
H 3.3 -0.5 0.6
H 1.9 0.4 2.4
H 1.3 -1.2 2.9
H 0.2 -1.4 0.6
H -1.6 1.7 -3.3
H -3.3 1.6 -3.8

Bond lengths, start to saddle to product (Å; atoms in order): O9–H17 0.97, 1.33, 2.50; N8–H17 2.25, 1.32, 1.00